Loss of ammonia: 12 computed examples (gas phase, electronic energies; products apart; closed-shell steps only; ±0.03 eV)

barrier, reaction energy in eV
C[C@@](N)(O)[C@@H](P)C=N → CC(=O)C(P)C=N.N: 1.64, +0.28
CCCCN(N)CC → CCC/C=N\CC.N: 3.41, -0.42
C=C=C(C)C(N)(N)ON → C=C=C(C)C(=N)ON.N: 2.53, +0.33
C=C1C[C@@H](C)C[C@]1(C)N → C=C1CC(C)C=C1C.N: 3.11, +0.39
C[C@@H](N)[C@H]1C=C=CCC1 → C/C=C1\C=C=CCC1.N: 2.97, +0.49
C=C(C)C(C)(N)SC → C=C(C)C(=C)SC.N: 3.22, +0.62
N/C=C1\CN(N)CC1Cl → N.N/C=C1\C=NCC1Cl: 2.97, -0.77
CCC(N)(SC)/C(Br)=C/N → CC/C(SC)=C(/Br)C=N.N: 3.26, +0.73
C[C@@H]1[C@@H](C(N)(N)O)[C@]1(F)Cl → C[C@@H]1[C@@H](C(=N)O)[C@]1(F)Cl.N: 2.33, +0.37
CC(C)(Cl)N(N)O → CC(C)(Cl)N=O.N: 1.85, +0.32
CC[C@@H](N)N[C@@H](C)OC → CC/C=N/C(C)OC.N: 2.45, +0.50
C=N[C@@]1(C)C[C@@H](N)CCC1=S → C=NC1(C)C=CCCC1=S.N: 3.30, +0.66